Computed reactions and their energies (electronic energies, gas phase; products apart; closed-shell steps only; from a machine-learned potential, ±2 kJ/mol)

# CC(=O)OCC(=O)Cl
  CC1(Cl)OCC(=O)O1   ΔE = 14 kJ/mol
  CC(=O)OC1(Cl)CO1   ΔE = 134 kJ/mol
  C=C1OCC(O)(Cl)O1   ΔE = 120 kJ/mol
  CC(=O)OCCl.[C-]#[O+]   ΔE = 44 kJ/mol  (loss of carbon monoxide)
  CC(=O)O/C=C(/O)Cl   ΔE = 91 kJ/mol  ([1,3] hydrogen shift)

* * *

# CC(=O)CC(=O)Cl
  CC(=O)C=C=O.Cl   ΔE = 83 kJ/mol  (loss of hydrogen chloride)
  CC1(Cl)CC(=O)O1   ΔE = 16 kJ/mol
  C=C(Cl)OC(C)=O   ΔE = 50 kJ/mol  ([1,3] shift of a group)
  C/C(O)=C\C(=O)Cl   ΔE = 14 kJ/mol  ([1,3] hydrogen shift)
  C=C(C)OC(=O)Cl   ΔE = 44 kJ/mol  ([1,3] shift of a group)
  CC(=O)/C=C(\O)Cl   ΔE = 14 kJ/mol  ([1,3] hydrogen shift)
  C=C(O)CC(=O)Cl   ΔE = 43 kJ/mol  ([1,3] hydrogen shift)
  C=C1CC(O)(Cl)O1   ΔE = 123 kJ/mol

* * *

# CC(=O)NCC(=O)Cl
  C/C(O)=N\CC(=O)Cl   ΔE = 54 kJ/mol  ([1,3] hydrogen shift)
  CC1=NCC(O)(Cl)O1   ΔE = 51 kJ/mol
  C=C1NCC(O)(Cl)O1   ΔE = 117 kJ/mol
  C=C(O)NCC(=O)Cl   ΔE = 107 kJ/mol  ([1,3] hydrogen shift)
  C.O=C=NCC(=O)Cl   ΔE = 72 kJ/mol  (loss of methane)

* * *

# O=C(Cl)Cc1ccco1
  O=CC(Cl)c1ccco1   ΔE = 57 kJ/mol
  C=C1C=CC(C(=O)Cl)O1   ΔE = 61 kJ/mol  ([1,5] shift of a group)
  O/C(Cl)=C/c1ccco1   ΔE = 64 kJ/mol  ([1,3] hydrogen shift)
  O=C(Cl)/C=C1\C=CCO1   ΔE = 25 kJ/mol  ([1,5] hydrogen shift)
  O=C(Cl)/C=C1/C=CCO1   ΔE = 36 kJ/mol  ([1,5] hydrogen shift)

* * *

# C[Si](C)(C)CC(=O)Cl
  C[Si](C)(C)C=C=O.Cl   ΔE = 93 kJ/mol  (loss of hydrogen chloride)
  C=C=O.C[Si](C)(C)Cl   ΔE = 14 kJ/mol  (loss of ketene)
  C=C(Cl)O[Si](C)(C)C   ΔE = -10 kJ/mol  ([1,3] shift of a group)
  CC(=O)C[Si](C)(C)Cl   ΔE = -106 kJ/mol
  C[Si](C)(C)/C=C(\O)Cl   ΔE = 81 kJ/mol  ([1,3] hydrogen shift)
  C[Si](C)(C)C(Cl)C=O   ΔE = 62 kJ/mol

* * *

# O=C(Cl)CCO
  Cl.O=C1CCO1   ΔE = 56 kJ/mol  (loss of hydrogen chloride)
  Cl.O=C=CCO   ΔE = 125 kJ/mol  (loss of hydrogen chloride)
  C=CC(=O)Cl.O   ΔE = 56 kJ/mol  (loss of water)
  OC1(Cl)CCO1   ΔE = 81 kJ/mol
  OC/C=C(\O)Cl   ΔE = 80 kJ/mol  ([1,3] hydrogen shift)
  C=O.CC(=O)Cl   ΔE = 81 kJ/mol  (loss of formaldehyde)

* * *

# O=C(Cl)Cc1ccncc1
  Cl.O=C=Cc1ccncc1   ΔE = 100 kJ/mol  (loss of hydrogen chloride)
  O=CC(Cl)c1ccncc1   ΔE = 56 kJ/mol
  ClCc1ccncc1.[C-]#[O+]   ΔE = 48 kJ/mol  (loss of carbon monoxide)
  O=C(Cl)/C=C1/C=CN=CC1   ΔE = 99 kJ/mol  (hydrogen shift)

* * *

# O=C(Cl)C[N+](=O)[O-]
  Cl.O=C=C[N+](=O)[O-]   ΔE = 108 kJ/mol  (loss of hydrogen chloride)
  O=C(Cl)/C=[N+](/[O-])O   ΔE = 22 kJ/mol  ([1,3] hydrogen shift)
  C=[N+]([O-])OC(=O)Cl   ΔE = 61 kJ/mol  ([1,3] shift of a group)
  O=C(CCl)[N+](=O)[O-]   ΔE = 35 kJ/mol
  O=NOCC(=O)Cl   ΔE = -7 kJ/mol  ([1,2] shift of a group)